Computed reactions and their energies (gas phase, no zero-point energy; products apart; closed-shell steps only; ±0.6 kcal/mol)

C=C(C)NC(=S)CCC
  C=C(C)/N=C(/S)CCC   ΔE = 9.2 kcal/mol
  C=C.C=C(C)NC(=C)S   ΔE = 43.4 kcal/mol
  CCCC(=S)N=C(C)C   ΔE = 0.9 kcal/mol
  CC/C=C(\[S-])[NH+]=C(C)C   ΔE = 23.1 kcal/mol
  C=C=C.CCCC(=N)S   ΔE = 44.4 kcal/mol
  C=C1CSC(CCC)N1   ΔE = 2.6 kcal/mol
  C=C(C)N=C=S.CCC   ΔE = 12.3 kcal/mol

---

O=[N+]([O-])c1ccc(C[NH2+][B-](F)(F)F)cc1
  O=NOc1ccc(C[NH2+][B-](F)(F)F)cc1   ΔE = 0.4 kcal/mol